Dissociation, calculated reaction energy (gas phase, no zero-point energy; products in contact; machine-learned potential)

reaction energy in kcal/mol
CSCN(C)C(S)CO → C=[N+](C)C(S)CO.C[S-]: +39.0 ± 0.6
BNSC(=O)SC(N)Br → BNSC(=O)SC=[NH2+].[Br-]: +10.8 ± 0.7
COC([O-])(F)Cc1ccc(N)cc1 → COC(=O)Cc1ccc(N)cc1.[F-]: -0.9 ± 0.9
SCOC1=C(S)CC1 → C=[SH+].[O-]C1=C(S)CC1: +45.5 ± 2.1